Isomers by computed energy, kcal/mol (gas phase, electronic energies; best shapes found; from a machine-learned potential)

CC1=C2NCN2CC1 < C=[NH+]C1=C(C)CC[N-]1 < CC1=C2[N-]C[NH+]2CC1
0.0, 14.6 ± 2.1, 31.7 ± 0.6

N#CC/C=N/N < N#C/C=C/NN < N#CCCN=N < N/N=C/C1C=N1 < N=NC1CC1=N
0.0, 2.8 ± 0.4, 4.8 ± 0.4, 41.6 ± 0.4, 43.1 ± 0.4

C/N=S1/OC(C#N)=CC1=O < C/N=S1\OC(C#N)=CC1=O < CN1O/C(=C/C(=O)C#N)S1
0.0, 1.1 ± 0.7, 17.1 ± 0.7

CCCSC=O < CC(C=O)CS < C[C@H]1CS[C@@H]1O < C[C@H]1CS[C@H]1O < C/C(=C\O)CS < CC1COSC1
0.0, 6.5 ± 0.4, 11.0 ± 0.4, 11.7 ± 0.4, 13.4 ± 0.4, 18.1 ± 0.4

N=C[C@H](O)[C@H](O)NCl < O/N=C/CC(O)NCl < ON/C=C/C(O)NCl
0.0, 27.1 ± 0.6, 41.2 ± 0.6

COC/C=N/N < COCCN=N < CO/C=C/NN
0.0, 5.1 ± 0.4, 9.3 ± 0.4

COc1ccc(/C=N\N)cc1 < COc1ccc(/C=[NH+]\[NH-])cc1 < COC1=CC/C(=C\N=N)C=C1 < COc1ccc([C]NN)cc1
0.0, 17.9 ± 0.8, 30.3 ± 0.8, 39.7 ± 0.8

C=COC(=O)Cc1ccccc1 < C=COC(=O)[C@H]1[C@H]2C=CC=C[C@H]21 < O=C1CC2=C[C@H]3C=C[C@@H]2C[C@H]3O1
0.0, 37.9 ± 0.5, 41.1 ± 0.5

C[C@H](NN)[C@@]1(C)S[C@@H]1Cl < C/C(NN)=C(/C)C(S)Cl < C=C([C@H](S)Cl)[C@H](C)NN < C[C@@H]1NN[C@]1(C)[C@H](S)Cl
0.0, 2.5 ± 0.6, 5.2 ± 0.6, 8.1 ± 0.6

S=CC1C=CC1 < C#CC/C=C\S < C=C1CC1C=S
0.0, 5.9 ± 0.4, 6.4 ± 0.4